Lowest calculated barriers found (gas phase, electronic energies; products apart; ±0.02 eV)

{
 "reactant": "O=CCC(Br)B(O)O",
 "reactions_ev": [
  {
   "product": "OB1O[C@H](O)C[C@@H]1Br",
   "barrier": 2.06,
   "reaction_energy": -0.1
  },
  {
   "product": "OB1O[C@H](O)C[C@H]1Br",
   "barrier": 2.12,
   "reaction_energy": -0.17
  },
  {
   "product": "Br.O=C/C=C/B(O)O",
   "barrier": 2.19,
   "reaction_energy": 0.77,
   "type": "loss of hydrogen bromide"
  },
  {
   "product": "O/C=C/C(Br)B(O)O",
   "barrier": 2.88,
   "reaction_energy": 0.26,
   "type": "[1,3] hydrogen shift"
  },
  {
   "product": "O=BO.O=CCCBr",
   "barrier": 3.16,
   "reaction_energy": 1.11
  },
  {
   "product": "O=CC(CBr)B(O)O",
   "barrier": 3.17,
   "reaction_energy": -0.11
  },
  {
   "product": "O/C=C\\C(Br)B(O)O",
   "barrier": 3.41,
   "reaction_energy": 0.21,
   "type": "[1,3] hydrogen shift"
  }
 ]
}